Calculated relative energies of isomers, kcal/mol (electronic energies, gas phase; best shapes found; ±0.7 kcal/mol)

CC(C)=C(OC=O)C(=N)F < C/C([O-])=C1/OC=[NH+]C1(C)F < CC1(C)OC2NC(F)=C1O2
0.0, 27.2, 60.9

---

N#CC(=O)C(=O)/N=C(/F)S < N#CC(=O)C(=O)S/N=C/F < N#CC(=O)C(=O)N1SC1F
0.0, 12.3, 25.2

---

C/C=C1/CCC1C(C)=N < CCC1=CC(C(C)=N)C1 < C=C(N)C1CC(=CC)C1 < C/C=C1/C[C@H]2[C@@H]1[C@@]2(C)N
0.0, 2.2, 4.6, 15.1

---

C[C@H](N)C1=C(F)N=CC[C@@H]1[SiH3] < C[C@H](N)C1=C(F)NC=C[C@@H]1[SiH3] < C[C@H](N)[C@]12C(F)=NC[C@H]1[C@@H]2[SiH3]
0.0, 1.0, 3.5

---

CC1=C(O)SCS1 < CC(=C=O)SCS < C=[S+]/C(C)=C(/O)[S-] < CC1S[CH-][S+]=C1O
0.0, 12.5, 26.0, 38.6

---

CC1(F)C(O)=CC/C1=N/CO < CN(CO)C1=C(F)C(O)=CC1 < CN(CO)C1=CCC(O)=C1F < CN1CO[C@]2(F)C(O)=CC[C@@H]12 < CN(CO)C1C=CC(O)=C1F < OCN1CC12CCC(O)=C2F
0.0, 9.3, 10.6, 16.0, 19.1, 20.1